Lowest calculated barriers found (electronic energies, gas phase; reactants and products apart; closed-shell steps only)

Reactant: CC=C=C1CS1.N#CC1CN=N1
Product: C/C=C(/C1=[S+]C1)N1[N-]CC1C#N
Reaction energy: +4.7 ± 2.2 kcal/mol
Barrier: 22.2 ± 0.9 kcal/mol

Reactant: CC=C=C1CS1.N#CC1CN=N1
Product: C/C=C\[C@@]1(N2N=C[C@H]2C#N)CS1
Reaction energy: -42.0 ± 0.9 kcal/mol
Barrier: 31.4 ± 0.8 kcal/mol

Reactant: C[C@@H]1CC2=C[C@H]1OO[C@@H](C)N2
Product: CC=O.C[C@@H]1CC(=N)[C@H]2O[C@@H]12
Reaction energy: -59.8 ± 0.8 kcal/mol
Barrier: 18.6 ± 2.1 kcal/mol

Reactant: C=C(C)C1=C(CC)CNC1
Product: C/C=C1\CNCC1=C(C)C
Reaction energy: +0.9 ± 0.7 kcal/mol
Barrier: 37.9 ± 0.7 kcal/mol

Reactant: C=C(C)C1=C(CC)CNC1
Product: C/C=C1/CNCC1=C(C)C
Reaction energy: +1.8 ± 0.7 kcal/mol
Barrier: 41.0 ± 0.8 kcal/mol

Reactant: C=C(C)C1=C(CC)CNC1
Product: C=C1CNC/C1=C(\C)CC
Reaction energy: +2.4 ± 0.7 kcal/mol
Barrier: 72.3 ± 0.7 kcal/mol

Reactant: C=C(C)C1=C(CC)CNC1
Product: C=C(C)[C@@H]1[C@@H]2NC[C@]12CC
Reaction energy: +30.4 ± 0.7 kcal/mol
Barrier: 76.6 ± 0.7 kcal/mol

Reactant: CNC(=O)CCl.S=C1C=CCO1
Product: CN(C(=O)CCl)C1(S)C=CCO1
Reaction energy: +3.6 ± 0.8 kcal/mol
Barrier: 46.9 ± 0.9 kcal/mol

Reactant: CNC(=O)CCl.S=C1C=CCO1
Product: CN/C(=C\Cl)OC1COC(=S)C1
Reaction energy: +17.9 ± 0.9 kcal/mol
Barrier: 47.3 ± 0.8 kcal/mol

Reactant: CNC(=O)CCl.S=C1C=CCO1
Product: C/N=C(/CCl)OC1COC(=S)C1
Reaction energy: +9.8 ± 0.8 kcal/mol
Barrier: 53.9 ± 0.9 kcal/mol

Reactant: CNC(=O)CCl.S=C1C=CCO1
Product: C/N=C(/CCl)OC1CCOC1=S
Reaction energy: +8.7 ± 0.8 kcal/mol
Barrier: 58.9 ± 0.8 kcal/mol

Reactant: CNC(=O)CCl.S=C1C=CCO1
Product: CN(C(=O)CCl)C1COC(=S)C1
Reaction energy: -9.3 ± 0.8 kcal/mol
Barrier: 59.8 ± 0.9 kcal/mol

Reactant: CNC(=O)CCl.S=C1C=CCO1
Product: CN(C(=O)CCl)C1CCOC1=S
Reaction energy: -9.6 ± 0.8 kcal/mol
Barrier: 71.2 ± 0.8 kcal/mol

Reactant: C=C(CO)C(=O)OCC
Product: C=C.C=C(CO)C(=O)O
Reaction energy: +18.4 ± 0.4 kcal/mol
Barrier: 53.8 ± 0.4 kcal/mol

Reactant: C=C(CO)C(=O)OCC
Product: C=C1COC1=O.CCO
Reaction energy: +29.9 ± 0.4 kcal/mol
Barrier: 62.8 ± 0.4 kcal/mol

Reactant: C=C(CO)C(=O)OCC
Product: CCOC(O)=C1COC1
Reaction energy: +45.0 ± 0.4 kcal/mol
Barrier: 92.7 ± 0.4 kcal/mol

Reactant: C=C(CO)C(=O)OCC
Product: C=CC(=O)OCC.C=O
Reaction energy: +21.7 ± 0.4 kcal/mol
Barrier: 95.5 ± 0.4 kcal/mol

Reactant: C=CC(C)/C(=N\O)OC
Product: COC1=NO[C@@H](C)[C@@H]1C
Reaction energy: -14.7 ± 0.6 kcal/mol
Barrier: 50.9 ± 0.6 kcal/mol

Reactant: C=CC(C)/C(=N\O)OC
Product: COC1=NC[C@@H](O)[C@H]1C
Reaction energy: -46.0 ± 0.6 kcal/mol
Barrier: 68.5 ± 2.1 kcal/mol

Reactant: C=CC(C)/C(=N\O)OC
Product: COC1=NOCCC1C
Reaction energy: -10.6 ± 0.6 kcal/mol
Barrier: 69.9 ± 0.7 kcal/mol

Reactant: C=CC(C)/C(=N\O)OC
Product: C.C=C/C=C(\N=O)OC
Reaction energy: +34.9 ± 2.1 kcal/mol
Barrier: 80.2 ± 0.6 kcal/mol

Reactant: O=C1CS/C(=C\S)CS1
Product: C=C1SCC(=S)OC1S
Reaction energy: +18.5 ± 0.6 kcal/mol
Barrier: 47.0 ± 0.6 kcal/mol

Reactant: O=C1CS/C(=C\S)CS1
Product: C=C1OC(S)C(=S)CS1
Reaction energy: +28.3 ± 0.6 kcal/mol
Barrier: 49.5 ± 0.7 kcal/mol

Reactant: O=C1CS/C(=C\S)CS1
Product: C=C(C=S)SCC(=O)S
Reaction energy: +15.5 ± 0.6 kcal/mol
Barrier: 61.1 ± 2.1 kcal/mol

Reactant: O=C1CS/C(=C\S)CS1
Product: O=C=CS/C(=C\S)CS
Reaction energy: +27.6 ± 0.7 kcal/mol
Barrier: 69.6 ± 0.6 kcal/mol

Reactant: O=C1CS/C(=C\S)CS1
Product: CC(=O)SCC(=S)C=S
Reaction energy: +12.5 ± 0.6 kcal/mol
Barrier: 72.3 ± 0.7 kcal/mol

Reactant: O=C1CCOC=C1F
Product: C=C.O=C=C(F)C=O
Reaction energy: +44.7 ± 0.6 kcal/mol
Barrier: 61.8 ± 0.6 kcal/mol

Reactant: O=C1CCOC=C1F
Product: OC1=CCOC=C1F
Reaction energy: +15.0 ± 0.6 kcal/mol
Barrier: 68.2 ± 0.6 kcal/mol

Reactant: O=C1CCOC=C1F
Product: C=CC(=O)/C(F)=C\O
Reaction energy: +6.1 ± 0.6 kcal/mol
Barrier: 74.9 ± 0.6 kcal/mol

Reactant: O=C1CCOC=C1F
Product: O=C1C[C@@H]2OC[C@]12F
Reaction energy: +29.4 ± 0.6 kcal/mol
Barrier: 82.9 ± 0.6 kcal/mol

Reactant: O=C1CCOC=C1F
Product: F.O=C1C#COCC1
Reaction energy: +70.2 ± 0.6 kcal/mol
Barrier: 95.0 ± 0.6 kcal/mol

Reactant: C=C1[C@@H]([SiH2]CC)CCO[C@@H]1O
Product: C=C(C=O)C(CCO)[SiH2]CC
Reaction energy: +4.7 ± 0.8 kcal/mol
Barrier: 45.4 ± 0.8 kcal/mol

Reactant: C=C1[C@@H]([SiH2]CC)CCO[C@@H]1O
Product: CC[SiH2]C(CC=O)/C(C)=C\O
Reaction energy: +4.5 ± 0.8 kcal/mol
Barrier: 58.6 ± 0.8 kcal/mol

Reactant: C=C1[C@@H]([SiH2]CC)CCO[C@@H]1O
Product: C=C1[C@@H](O)O[Si@H](CC)[C@H]1CC
Reaction energy: -37.6 ± 0.8 kcal/mol
Barrier: 80.9 ± 0.8 kcal/mol

Reactant: C=C1[C@@H]([SiH2]CC)CCO[C@@H]1O
Product: C=CC([SiH2]CC)C(=C)C(O)O
Reaction energy: +10.4 ± 0.8 kcal/mol
Barrier: 84.0 ± 0.8 kcal/mol

Reactant: C=C1[C@@H]([SiH2]CC)CCO[C@@H]1O
Product: C=C1[C@@H]([SiH2]CC)C[CH-][OH+][C@@H]1O
Reaction energy: +84.5 ± 0.8 kcal/mol
Barrier: 98.0 ± 0.8 kcal/mol

Reactant: C=C1[C@@H]([SiH2]CC)CCO[C@@H]1O
Product: C[C@@]12CC[SiH2][C@H]1CCO[C@@H]2O
Reaction energy: -16.9 ± 0.8 kcal/mol
Barrier: 103.0 ± 0.8 kcal/mol

Reactant: C=C1[C@@H]([SiH2]CC)CCO[C@@H]1O
Product: O[C@H]1OCC[C@@H]2[SiH2]CCC[C@@H]21
Reaction energy: -20.4 ± 0.8 kcal/mol
Barrier: 107.4 ± 0.8 kcal/mol

Reactant: CC1(O)C=NNC1
Product: Cc1cn[nH]c1.O
Reaction energy: -13.8 ± 0.5 kcal/mol
Barrier: 56.3 ± 0.5 kcal/mol

Reactant: CC1(O)C=NNC1
Product: C=C1C=NNC1.O
Reaction energy: +13.6 ± 0.5 kcal/mol
Barrier: 65.7 ± 0.6 kcal/mol

Reactant: CC1(O)C=NNC1
Product: C[C@@]12CNN[C@@H]1O2
Reaction energy: +23.1 ± 0.5 kcal/mol
Barrier: 78.8 ± 0.5 kcal/mol

Reactant: CC1(O)C=NNC1
Product: C.OC1=CN=NC1
Reaction energy: +20.4 ± 0.5 kcal/mol
Barrier: 81.4 ± 0.5 kcal/mol

Reactant: CC1(O)C=NNC1
Product: CN/N=C\C(C)=O
Reaction energy: +3.4 ± 0.5 kcal/mol
Barrier: 88.8 ± 0.5 kcal/mol

Reactant: C=C(C#N)NC.OCC(O)CS
Product: C=C(NC)C(=N)SCC(O)CO
Reaction energy: -13.1 ± 0.8 kcal/mol
Barrier: 53.1 ± 0.8 kcal/mol

Reactant: C=C(C#N)NC.OCC(O)CS
Product: C=C(NC)C(=N)OC(CO)CS
Reaction energy: -12.9 ± 0.8 kcal/mol
Barrier: 54.6 ± 0.8 kcal/mol

Reactant: C=C(C#N)NC.OCC(O)CS
Product: CN[C@@H](C#N)CO[C@H](CO)CS
Reaction energy: -9.0 ± 0.8 kcal/mol
Barrier: 61.1 ± 0.9 kcal/mol

Reactant: O=C=C=C=CS
Product: O=C=C=C1CS1
Reaction energy: -4.8 ± 0.4 kcal/mol
Barrier: 43.5 ± 0.5 kcal/mol

Reactant: O=C=C=C=CS
Product: O=CC#CC=S
Reaction energy: -2.1 ± 0.4 kcal/mol
Barrier: 43.5 ± 0.4 kcal/mol

Reactant: O=C=C=C=CS
Product: [O+]#CC=C=C[S-]
Reaction energy: +16.1 ± 0.5 kcal/mol
Barrier: 44.2 ± 2.1 kcal/mol

Reactant: O=C=C=C=CS
Product: O=C=C=CC=S
Reaction energy: -7.0 ± 0.4 kcal/mol
Barrier: 51.1 ± 2.1 kcal/mol